Calculated reactions, lowest barriers found (gas phase, electronic energies; products apart)

Start: C=NCOCN[SiH3]

| product | barrier (kcal/mol) | reaction energy (kcal/mol) | kind |
|---|---|---|---|
| C=N.C=NCO[SiH3] | 33.5 ± 0.5 | 7.6 ± 0.5 |  |
| [SiH3]N1CNCOC1 | 36.1 ± 0.5 | -12.8 ± 0.5 |  |
| C=NC.O=CN[SiH3] | 42.1 ± 0.5 | -10.4 ± 0.5 |  |
| C=NCN[SiH3].C=O | 44.3 ± 0.5 | 15.9 ± 0.5 | loss of formaldehyde |
| C=NCO.C=N[SiH3] | 56.2 ± 0.5 | 21.5 ± 0.5 |  |
| CN1COCN1[SiH3] | 78.4 ± 2.1 | 11.9 ± 0.5 |  |